Computed reactions, easiest found (gas phase, electronic energies; products apart; closed-shell steps only; ±0.02 eV)

Reactant: OB(O)/C=C/C(F)F
Product: C=CC(F)F.O=BO
Barrier: 3.11 eV
Reaction energy: 1.20 eV

Reactant: OB(O)/C=C/C(F)F
Product: OB(O)C(F)/C=C\F
Barrier: 3.29 eV
Reaction energy: 0.50 eV

Reactant: OB(O)/C=C/C(F)F
Product: OB1OC1CC(F)F
Barrier: 3.30 eV
Reaction energy: 1.34 eV

Reactant: OB(O)/C=C/C(F)F
Product: OB(O)C1[C@H](F)[C@H]1F
Barrier: 3.32 eV
Reaction energy: 0.70 eV

Reactant: OB(O)/C=C/C(F)F
Product: F.OB(O)C=C=CF
Barrier: 3.59 eV
Reaction energy: 1.40 eV